Computed barriers and reaction energies (gas phase, no zero-point energy; relative to separate molecules; products apart, ions in contact; closed-shell steps only; from a machine-learned potential)

C[B:1]1[C:2](F)=[C:3]1[F:4]>>C[B:1]([C:3]#[C:2]F)[F:4]
broken B1–C2, C3–F4; formed B1–F4
Ea = 2.96 ± 0.02 eV, reaction energy -1.55 ± 0.02 eV

FC1=[C:3](F)[B:2]1[CH3:1]>>F/C([B:2]=[CH2:1])=[CH:3]\F
broken C1–H4, B2–C3; formed C3–H4
Ea = 3.25 ± 0.02 eV, reaction energy +0.67 ± 0.02 eV


C=C(C)[C@@](C)(CC)[C@H:1]1[CH2:2][NH:3][O:4]1>>C=C(C)C(C)(CC)[CH:1]=[O:4].[CH2:2]=[NH:3]
broken C1–C2, N3–O4
Ea = 1.80 ± 0.09 eV, reaction energy -1.32 ± 0.03 eV

C=C(C)[C@](C)(CC)[C@@H:1]1C[NH:2]O1>>C=C(C)C(C)(CC)[C-:1]1C[NH2+:2]O1
broken C1–H3; formed N2–H3
Ea = 3.56 ± 0.03 eV, reaction energy +3.15 ± 0.04 eV

C=C(C)[C@@](C)(CC)[C@H]1[CH2:1]N[O:2]1>>C=C(C)[C@@](C)(CC)[C@H]1[CH-:1]N[OH+:2]1
broken C1–H3; formed O2–H3
Ea = 4.15 ± 0.03 eV, reaction energy +4.10 ± 0.03 eV


Nc1ccc(CN=C=[S+:1][CH2:2][O:3][CH3:4])cc1>>Nc1ccc(CN=C=[S+:1][CH3:4])cc1.[CH2:2]=[O:3]
broken S1–C2, O3–C4; formed S1–C4
Ea = 2.68 ± 0.04 eV, reaction energy +0.09 ± 0.04 eV

Nc1ccc(C[N:1]=C=[S+:2][CH2:3][O:4][CH3:5])cc1>>Nc1ccc(C[N:1](C#[S+:2])[CH3:5])cc1.[CH2:3]=[O:4]
broken S2–C3, O4–C5; formed N1–C5
Ea = 2.87 ± 0.04 eV, reaction energy -0.01 ± 0.04 eV


C=C[B:1]1OCC[S:3][CH2:2]1>>C=C[B:1]1OCC[S+:3]1[CH2-:2]
broken B1–C2; formed B1–S3
Ea = 2.61 ± 0.02 eV, reaction energy +2.11 ± 0.02 eV

C(B1OCCS[CH2:2]1)=[CH2:1]>>C(=[B-]1\OCC[S+]=[CH:2]1)/[CH3:1]
broken C2–H3; formed C1–H3
Ea = 2.68 ± 0.03 eV, reaction energy +1.38 ± 0.09 eV

C=[CH:1][B:2]1OCC[S:4][CH2:3]1>>C=[CH:1][CH2:3][B:2]1OCC[S:4]1
broken C1–B2, C3–S4; formed C1–C3, B2–S4
Ea = 2.79 ± 0.03 eV, reaction energy -0.70 ± 0.02 eV

C=CB1C[S:1][CH2:2][CH2:3]O1>>C=CB(C[SH:1])O[CH:3]=[CH2:2]
broken S1–C2, C3–H4; formed S1–H4
Ea = 3.36 ± 0.09 eV, reaction energy +0.84 ± 0.02 eV

C=CB1CS[CH2:1][CH2:2][O:3]1>>C=CB(CS[CH:1]=[CH2:2])[OH:3]
broken C1–H4, C2–O3; formed O3–H4
Ea = 3.55 ± 0.02 eV, reaction energy +0.25 ± 0.02 eV

C=CB1C[S:1][CH2:2][CH2:3]O1>>C=CB1C[S:1][CH:3]([CH3:2])O1
broken S1–C2, C3–H4; formed S1–C3, C2–H4
Ea = 4.05 ± 0.03 eV, reaction energy -0.20 ± 0.02 eV


C1=N[CH:4]=[CH:3]CC1.CCSC([OH:1])=[S:2]>>CCSC(=[O:1])[S:2][CH:4]1N=CCC[CH2:3]1
broken O1–H5; formed S2–C4, H5–C3
Ea = 0.96 ± 0.04 eV, reaction energy -1.19 ± 0.04 eV

C1=[CH:3]CC[CH:4]=N1.CCS[C:1](O)=[S:2]>>CCS[C@:1]1(O)[S:2][C@@H:3]2C=N[C@H:4]1CC2
formed C1–C4, S2–C3
Ea = 1.23 ± 0.04 eV, reaction energy -0.89 ± 0.04 eV


CC1=N[CH2:1][C@@H:2](F)[C@H:3](C)[O:4]1>>C/[CH:3]=[CH:2]/F.CC(N=[CH2:1])=[O:4]
broken C1–C2, C3–O4
Ea = 2.41 ± 0.03 eV, reaction energy +1.51 ± 0.03 eV

CC1=[N:1]C[C@@H](F)[C@H:2]([CH3:3])[O:4]1>>CC([NH:1]CC(F)[CH:2]=[CH2:3])=[O:4]
broken C2–O4, C3–H5; formed N1–H5
Ea = 2.61 ± 0.03 eV, reaction energy 0.00 ± 0.03 eV

CC1=[N:1]C[C@@H:2](F)[C@H:3](C)[O:4]1>>CC([NH:1]C/[C:2](F)=[CH:3]/C)=[O:4]
broken C2–H5, C3–O4; formed N1–H5
Ea = 3.65 ± 0.03 eV, reaction energy -0.09 ± 0.03 eV